Computed activation energies (gas phase, electronic energies; relative to separate molecules; ±3 kJ/mol)

product, barrier (kJ/mol)

From C=CCC(=O)OC.CN
CNC(C)CC(=O)OC	196
CNCCCC(=O)OC	207
From CC(=O)OC[N+](=O)[O-].CN
CN[N+]([O-])(O)COC(C)=O	216